Loss of hydrogen chloride: 6 computed examples (gas phase, electronic energies; products apart; closed-shell steps only; from a machine-learned potential)

(reaction energy; kJ/mol)
CC1(Cl)ON1S | CC(=O)N=S.Cl | -98 ± 9
CSCC(=O)/C=C(/O)Cl | CSCC(=O)C=C=O.Cl | +20 ± 3
CC[C@](F)(Cl)[C@]1(C)NC1=S | C/C=C(\F)C1(C)NC1=S.Cl | +83 ± 3
CB[C@H](C)[C@H](C)Cl | C=CC(C)BC.Cl | +89 ± 2
C/C=C1/CNCC1Cl | C/C=C1\C=CNC1.Cl | +46 ± 2
F[C@H]1N[C@H]1/C=C/Cl | C#C[C@@H]1N[C@@H]1F.Cl | +133 ± 2